Calculated reactions, lowest barriers found (gas phase, no zero-point energy; reactants and products apart; closed-shell steps only; machine-learned potential)

From C=C(C)NCl.CNN=C=C=S
→ CNN=C=C1CC(C)(NCl)S1: Ea = 54 ± 3 kJ/mol; energy change -111 ± 3 kJ/mol  ([2+2] cycloaddition)
→ CNNC(=C=S)C/C(C)=N/Cl: Ea = 59 ± 3 kJ/mol; energy change -135 ± 3 kJ/mol  (addition)
→ C[NH2+]N=C=[C-]SC/C(C)=N/Cl: Ea = 80 ± 3 kJ/mol; energy change -22 ± 3 kJ/mol  (addition)
→ C/N=N/C(=C=S)C(C)(C)NCl: Ea = 93 ± 3 kJ/mol; energy change -150 ± 3 kJ/mol  (addition)
→ CN/N=C/[C]SC/C(C)=N\Cl: Ea = 110 ± 9 kJ/mol; energy change -33 ± 3 kJ/mol  (addition)

From CS(=O)(=O)[C@H]1C(=O)OC[C@@H]1CN
→ CS(=O)(=O)[C@@H]1[C@H]2CN[C@]1(O)OC2: Ea = 249 ± 4 kJ/mol; energy change +75 ± 4 kJ/mol
→ CS(=O)(=O)CC1CNC(=O)OC1: Ea = 286 ± 4 kJ/mol; energy change -24 ± 4 kJ/mol
→ C=S(=O)(O)C1C(=O)OCC1CN: Ea = 293 ± 4 kJ/mol; energy change +204 ± 4 kJ/mol  ([1,3] hydrogen shift)
→ CS(=O)(=O)C1=C(O)OCC1CN: Ea = 324 ± 4 kJ/mol; energy change +63 ± 4 kJ/mol  ([1,3] hydrogen shift)

From BN=C1CC1NC
→ BNC(=C)/C=N/C: Ea = 43 ± 2 kJ/mol; energy change -168 ± 2 kJ/mol
→ BN=CC(=C)NC: Ea = 240 ± 2 kJ/mol; energy change -131 ± 2 kJ/mol

From C[C@H](O)O[C@@](C)(O)CO
→ CC(O)(O)CO.CC=O: Ea = 191 ± 2 kJ/mol; energy change +39 ± 2 kJ/mol  (loss of acetaldehyde)
→ CC(=O)CO.CC(O)O: Ea = 194 ± 2 kJ/mol; energy change +35 ± 2 kJ/mol